[1,3] shift of a group, calculated barrier (electronic energies, gas phase; closed-shell steps only)

barrier in eV
CO/C(C)=C(/N)C(C)Cl>>C/C=C(\N)C(C)(Cl)OC  1.30 ± 0.03
CCC#CN(O)CC>>CCN=C=C(O)CC  2.03 ± 0.09
N[C@@H]1SCC[C@@H]1C=S>>[NH2+]=C[C@@H]1CCS[C@H]1[S-]  1.87 ± 0.03
CCC(C)C#COC[SiH2]C>>CCC(C)C(=C=O)C[SiH2]C  2.07 ± 0.09
CNCO/C(P)=N/N>>CNCN(N)C(=O)P  1.51 ± 0.02
ONC#CC(NO)(NO)[SiH2]Cl>>N=C=C(O)C(NO)(NO)[SiH2]Cl  2.10 ± 0.10
C=C(C)/C=C\C#[N+][B-](F)(F)F>>C=C(C)/C=C\C(F)=N\B(F)F  1.96 ± 0.03
O=N/C([SiH3])=C1\CN1>>[SiH3]ON=C=C1CN1  0.88 ± 0.02
C[C@@]1(NS)C[C@@H]1/C=C/Cl>>C[C@]1(NS)C=C[C@@H](Cl)C1  2.27 ± 0.09
C=NC(COOC)N=O>>COOC/C=N\CN=O  1.12 ± 0.09